Isomers by computed energy, kcal/mol (electronic energies, gas phase; best shapes found; machine-learned potential)

isomer,energy
C=C=C(CC=C=O)PC,0.0
C#COC(=C)C(=C)PC,26.1 ± 0.6
C=C(PC)C1=[O+][C-]=CC1,40.8 ± 0.7
C#C/[O+]=C(\C)C(=C)[P-]C,61.0 ± 2.1

isomer,energy
C=CNC(=O)OC1=NCP1N,0.0
C=C/N=C(/O)OC1=NCP1N,19.1 ± 0.8
C=C1NC1(O)OC1=NCP1N,48.2 ± 0.8
C=N/C(OC1(O)NC1=C)=P\N,62.4 ± 0.8

isomer,energy
C=C1SC=C1OC,0.0
C=C=C(C=S)OC,10.6 ± 0.5
C#C/C(=C\S)OC,13.2 ± 0.5
C#C/C(=C/S)OC,13.5 ± 0.5
C=C/C(=C\[S-])[O+]=C,28.8 ± 2.1

isomer,energy
C=C(C)/C(C)=C/SSC,0.0
C=C(C)/C(C)=C\SSC,2.7 ± 0.6
CSC/C(C)=C(/C)C=S,4.6 ± 0.6
CS/C=C(C)\C(C)=C/S,6.8 ± 0.7

isomer,energy
N/C=C(/C=O)C=S,0.0
N/C=C/C(=O)C=S,11.4 ± 0.5
N/C=C1\O\C1=C\S,60.5 ± 0.5
N[C@@H]1[C@@H]2O[C@]12C=S,72.2 ± 0.5

isomer,energy
CC1NC(=O)CO1,0.0
CC1N=C(O)CO1,8.5 ± 0.5
COC(C)N=C=O,10.1 ± 0.5
C/C=N/C(=O)CO,14.1 ± 0.5
C/C=N\C(=O)CO,15.4 ± 0.5
CC(=N)OCC=O,17.3 ± 0.5
CC1NC(O)=CO1,28.0 ± 0.5